Calculated reaction energies (gas phase, electronic energies; products apart; machine-learned potential, ±2 kJ/mol)

Reactant: C=CC(S)OC=N
Product: O=CNC/C=C/S
Reaction energy: -65 kJ/mol

Reactant: C=CC(S)OC=N
Product: C=CC=S.N=CO
Reaction energy: +41 kJ/mol

Reactant: C=CC(S)OC=N
Product: C[C@H]1S[C@H]1OC=N
Reaction energy: -15 kJ/mol

Reactant: C=CC(S)OC=N
Product: C=C=CS.NC=O
Reaction energy: +66 kJ/mol